Lowest calculated barriers found (electronic energies, gas phase; reactants and products apart; ±0.6 kcal/mol)

BO.C=NCC(C)=O
  CC(=O)CN(C)BO   barrier 12 kcal/mol; ΔE = -55 kcal/mol  (addition)
  CN1CC1(C)OBO   barrier 14 kcal/mol; ΔE = -38 kcal/mol
  BOC(C)(O)CN=C   barrier 36 kcal/mol; ΔE = -11 kcal/mol  (addition)
  BOC(=O)CN=C.C   barrier 71 kcal/mol; ΔE = -2 kcal/mol


C=NCNC(C)=O.NN
  C=NCNC(C)(O)NN   barrier 37 kcal/mol; ΔE = 0 kcal/mol  (addition)
  CC(=O)NCNCNN   barrier 40 kcal/mol; ΔE = -19 kcal/mol  (addition)


CC(N)(O)C(=N)C(=O)CN
  CC(=O)C(=N)C(=O)CN.N   barrier 46 kcal/mol; ΔE = +12 kcal/mol  (loss of ammonia)
  CC(=N)C(=N)C(=O)CN.O   barrier 57 kcal/mol; ΔE = +15 kcal/mol  (loss of water)
  CC(N)=O.N=CC(=O)CN   barrier 69 kcal/mol; ΔE = +3 kcal/mol
  C.N=C(C(N)=O)C(=O)CN   barrier 76 kcal/mol; ΔE = -3 kcal/mol  (loss of methane)